Calculated reactions, lowest barriers found (electronic energies, gas phase; reactants and products apart; closed-shell steps only; machine-learned potential)

Start: CCC(N)/N=C(\C)N

| product | barrier (kcal/mol) | reaction energy (kcal/mol) | kind |
|---|---|---|---|
| CC(=N)N.CCC=N | 58.3 ± 0.6 | 15.0 ± 0.6 |  |
| C=C.CC(N)/N=C\N | 70.4 ± 0.6 | 28.6 ± 0.6 | loss of ethylene |
| C/C=C/N=C(\C)N.N | 73.8 ± 0.6 | 13.8 ± 0.6 | loss of ammonia |

* * *

Start: C=C1ON(C)C1=C=O.S=NC#CS

| product | barrier (kcal/mol) | reaction energy (kcal/mol) | kind |
|---|---|---|---|
| C=C1ON(C)/C1=C([O-])/[S+]=N\C#CS | -7.5 ± 2.2 | -25.7 ± 2.2 | addition |
| CC1=C(C(=O)SC#CN=S)N(C)O1 | 5.6 ± 2.2 | -46.8 ± 2.2 | addition |
| CN1OC2=C1C(=O)[N+]([S-])=C=C(S)C2 | 6.1 ± 2.2 | -51.0 ± 2.2 | [4+3] cycloaddition |